Calculated reaction energies (gas phase, no zero-point energy; reactants and products apart; machine-learned potential, ±4 kJ/mol)

reaction, reaction energy (kJ/mol)
CC/C=C(/S)Br.N=CN=C(O)O >> CC/C=C(/S)Br.N/C=N\C(=O)O  -46